Easiest reactions found, calculated (gas phase, electronic energies; products apart; ±0.7 kcal/mol)

**CCC1=C=NCCC1C=O**
1. C=C.CC/C(C#N)=C/C=O; Ea = 24.9 kcal/mol; ΔE -15.3 kcal/mol
2. CCC1=C=NCC/C1=C/O; Ea = 66.7 kcal/mol; ΔE +4.7 kcal/mol